Calculated reactions (electronic energies, gas phase; reactants and products apart)

reactant: C[NH:3]C.c1coc([CH:1]=[O:2])c1
product: C[N:3](C)[CH:1](c1ccco1)[OH:2]
bonds: broken N3-H4; formed C1-N3, O2-H4
barrier: 94 ± 3 kJ/mol
reaction energy: -53 ± 3 kJ/mol

reactant: C(c1occ[cH:1]1)=[O:2].CN[CH3:3]
product: CN[CH2:3][CH:1]1C=CO/C1=C/[OH:2]
bonds: broken C3-H4; formed C1-C3, O2-H4
barrier: 198 ± 3 kJ/mol
reaction energy: 22 ± 3 kJ/mol

reactant: C[NH:3]C.O=Cc1c[cH:1][cH:2]o1
product: C[N:3](C)[CH:2]1OC(C=O)=C[CH2:1]1
bonds: broken N3-H4; formed C1-H4, C2-N3
barrier: 202 ± 3 kJ/mol
reaction energy: -33 ± 3 kJ/mol

reactant: CN[CH3:3].O=C[c:1]1cc[cH:2]o1
product: CN[CH2:3][C@@H:2]1C=C[C@@H:1](C=O)O1
bonds: broken C3-H4; formed C1-H4, C2-C3
barrier: 299 ± 3 kJ/mol
reaction energy: -10 ± 3 kJ/mol

---

reactant: FC/[CH:2]=C/C(OCCl)=[CH2:1]
product: FC[CH:2]1C=C(OCCl)[CH2:1]1
bonds: formed C1-C2
barrier: 187 ± 3 kJ/mol
reaction energy: 36 ± 3 kJ/mol

reactant: C=[C:1](/C=[CH:2]/CF)[O:3][CH2:4]Cl
product: C=[C:1]=C[CH2:2]CF.Cl[CH:4]=[O:3]
bonds: broken C1-O3, C4-H5; formed C2-H5
barrier: 248 ± 3 kJ/mol
reaction energy: 70 ± 3 kJ/mol

reactant: F[CH2:2]/C=C/C(OCCl)=[CH2:1]
product: F/[CH:2]=C\C=C(\OCCl)[CH3:1]
bonds: broken C2-H3; formed C1-H3
barrier: 307 ± 3 kJ/mol
reaction energy: -19 ± 3 kJ/mol

reactant: ClCOC(/C=C/[CH2:2][F:3])=[CH2:1]
product: ClCO/C(=C/C=[CH2:2])[CH2:1][F:3]
bonds: broken C2-F3; formed C1-F3
barrier: 360 ± 3 kJ/mol
reaction energy: 14 ± 3 kJ/mol

---

reactant: C=[C:1]=C(S)[C@@H:2](C(C)C)[C@@H:3](N)[OH:4]
product: C=[CH:1]/C(S)=[CH:2]/C(C)C.N[CH:3]=[O:4]
bonds: broken C2-C3, O4-H5; formed C1-H5
barrier: 155 ± 3 kJ/mol
reaction energy: -67 ± 3 kJ/mol

reactant: C=C=C(S)[C@@H](C(C)C)[C@@H:1]([NH2:2])[OH:3]
product: C=C=C(S)C(C(C)C)[CH:1]=[O:3].[NH3:2]
bonds: broken C1-N2, O3-H4; formed N2-H4
barrier: 168 ± 3 kJ/mol
reaction energy: 41 ± 3 kJ/mol

reactant: C=[C:1]=C([C@@H](C(C)C)[C@@H](N)O)[SH:2]
product: C=[CH:1]C([C@@H](C(C)C)[C@@H](N)O)=[S:2]
bonds: broken S2-H3; formed C1-H3
barrier: 187 ± 3 kJ/mol
reaction energy: -66 ± 3 kJ/mol

reactant: C=C=C(S)[C@@H](C(C)C)[C@@H:1]([NH2:2])[OH:3]
product: C=C=C(S)C(C(C)C)[CH:1]=[NH:2].[OH2:3]
bonds: broken C1-O3, N2-H4; formed O3-H4
barrier: 218 ± 3 kJ/mol
reaction energy: 49 ± 3 kJ/mol

reactant: CC(C)[C@H](C(=[C:2]=[CH2:1])[SH:3])[C@@H](N)O
product: CC(C)[C@H](C1=[C:2]([CH3:1])[S:3]1)[C@@H](N)O
bonds: broken S3-H4; formed C1-H4, C2-S3
barrier: 222 ± 3 kJ/mol
reaction energy: 17 ± 3 kJ/mol

reactant: C=C=[C:1]([SH:2])[C@@H:3](C(C)C)[C@@H](N)O
product: C=C=[C:1]=[S:2].CC(C)[CH2:3]C(N)O
bonds: broken C1-C3, S2-H4; formed C3-H4
barrier: 339 ± 3 kJ/mol
reaction energy: 93 ± 3 kJ/mol

---

reactant: CNS[B:3](O)[CH3:4].O=CSC[C:2]#[N:1]
product: CNS[B:3](O)/[N:1]=[C:2](/CSC=O)[CH3:4]
bonds: broken B3-C4; formed N1-B3, C2-C4
barrier: 217 ± 4 kJ/mol
reaction energy: -67 ± 4 kJ/mol

reactant: CNSB(C)[OH:3].O=CSC[C:2]#[N:1]
product: CNSB(C)[O:3][C:2](CSC=O)=[NH:1]
bonds: broken O3-H4; formed N1-H4, C2-O3
barrier: 243 ± 4 kJ/mol
reaction energy: -6 ± 4 kJ/mol

reactant: CB(O)SN[CH3:3].O=CSC[C:2]#[N:1]
product: CB(O)SN[CH2:3][C:2](CSC=O)=[NH:1]
bonds: broken C3-H4; formed N1-H4, C2-C3
barrier: 329 ± 4 kJ/mol
reaction energy: -22 ± 4 kJ/mol

---

reactant: COC(=O)C[O:1][C:2](=O)[OH:3]
product: COC(=O)C[OH:1].O=[C:2]=[O:3]
bonds: broken O1-C2, O3-H4; formed O1-H4
barrier: 182 ± 2 kJ/mol
reaction energy: -13 ± 2 kJ/mol

reactant: CO[C:2](COC(=O)[OH:1])=[O:3]
product: CO[C:2]1([OH:3])COC(=O)[O:1]1
bonds: broken O1-H4; formed O1-C2, O3-H4
barrier: 183 ± 2 kJ/mol
reaction energy: 46 ± 2 kJ/mol

reactant: C[O:3][C:2](=O)COC(=O)[OH:1]
product: C[OH:3].O=C1OC[C:2](=O)[O:1]1
bonds: broken O1-H4, C2-O3; formed O1-C2, O3-H4
barrier: 215 ± 2 kJ/mol
reaction energy: 80 ± 2 kJ/mol

reactant: COC([CH2:1]O[C:2](O)=[O:3])=[O:4]
product: COC1=[CH:1]O[C:2](O)([OH:3])[O:4]1
bonds: broken C1-H5; formed C2-O4, O3-H5
barrier: 258 ± 2 kJ/mol
reaction energy: 178 ± 2 kJ/mol

reactant: COC([CH2:1]OC(=O)O)=[O:2]
product: CO/C(=[CH:1]\OC(=O)O)[OH:2]
bonds: broken C1-H3; formed O2-H3
barrier: 314 ± 2 kJ/mol
reaction energy: 133 ± 2 kJ/mol

---

reactant: O=[N+]([O-])c1c[cH:1][cH:2]o1.O[N+](=[O:3])[O-:4]
product: O=[N+]([O-])C1=C[C@H:1]2[C@@H:2](O1)[O:3]N(O)[O:4]2
bonds: formed C1-O4, C2-O3
barrier: 156 ± 4 kJ/mol
reaction energy: 21 ± 4 kJ/mol

reactant: O=[N+]([O-])[c:2]1occ[cH:1]1.O[N+](=[O:3])[O-:4]
product: O=[N+]([O-])[C@:2]12OC=C[C@H:1]1[O:4]N(O)[O:3]2
bonds: formed C1-O4, C2-O3
barrier: 162 ± 4 kJ/mol
reaction energy: 12 ± 4 kJ/mol

reactant: O=[N+](O)[O-:2].O=[N+]([O-])c1cc[cH:1]o1
product: O=[N+](O)[O:2][CH:1]1C=CC(=[N+]([O-])[O-])O1
bonds: formed C1-O2
barrier: 193 ± 9 kJ/mol
reaction energy: 184 ± 9 kJ/mol

---

reactant: BrC1=N[CH2:1][O:2][CH2:3][NH:4]1
product: BrC(N=[CH2:1])=[NH:4].[O:2]=[CH2:3]
bonds: broken C1-O2, C3-N4
barrier: 171 ± 2 kJ/mol
reaction energy: 135 ± 2 kJ/mol

reactant: C1N=[C:2]([Br:1])[NH:3]CO1
product: C1N=[C:2]=[N:3]CO1.[BrH:1]
bonds: broken Br1-C2, N3-H4; formed Br1-H4
barrier: 239 ± 2 kJ/mol
reaction energy: 229 ± 2 kJ/mol

reactant: BrC1=NC[O:1][CH2:2][NH:3]1
product: Br/C(=N/C[OH:1])[N:3]=[CH2:2]
bonds: broken O1-C2, N3-H4; formed O1-H4
barrier: 269 ± 2 kJ/mol
reaction energy: 69 ± 2 kJ/mol

reactant: BrC1=N[CH2:1]OC[NH:2]1
product: BrC1=[N:2]CO[CH:1]=N1.[H:3][H:4]
bonds: broken C1-H3, N2-H4; formed H3-H4
barrier: 293 ± 2 kJ/mol
reaction energy: 122 ± 2 kJ/mol

---

reactant: CN(C)[CH:1]=[O:2].N[NH2:3]
product: CN(C)[CH:1]([OH:2])[NH:3]N
bonds: broken N3-H4; formed C1-N3, O2-H4
barrier: 163 ± 2 kJ/mol
reaction energy: 0 ± 2 kJ/mol